Computed reactant, transition state and product (electronic energies, gas phase; ±0.6 kcal/mol)

C=C[SiH3].[Cl-] → C=[C-][SiH2]Cl.[H][H]

Reactant (Å):
C -0.404 -0.246 1.538
C 0.273 0.531 0.682
Si 0.502 0.295 -1.164
H -0.907 -1.140 1.186
H -0.458 0.007 2.594
H 0.758 1.415 1.093
H 1.348 1.505 -1.481
H 1.361 -0.826 -1.573
H -0.693 0.497 -1.996
Cl -1.157 -2.224 -0.991

Transition state (Å), 51.1 kcal/mol above it:
C -0.393 -0.294 1.346
C 0.183 0.262 0.274
Si 0.121 -0.373 -1.407
H -0.977 -1.211 1.330
H -0.272 0.204 2.312
H 0.787 1.335 0.678
H 1.191 2.194 1.383
H 1.458 -0.700 -1.952
H -0.512 0.566 -2.358
Cl -0.966 -2.167 -1.722

Product (Å), at +35.1 kcal/mol:
C -0.383 -0.302 1.282
C 0.097 0.066 0.089
Si 0.016 -0.581 -1.548
H -0.993 -1.194 1.459
H -0.191 0.286 2.186
H 1.103 2.016 1.282
H 1.289 2.485 1.842
H 1.360 -0.907 -2.079
H -0.628 0.371 -2.485
Cl -1.048 -2.422 -2.141

Changing bonds at start, saddle and product (Å; atoms numbered as listed): C2–H6 1.09, 1.30, 2.50; Si3–H7 1.51, 3.94, 4.75; Si3–Cl10 3.02, 2.12, 2.21; H6–H7 2.64, 1.18, 0.75


C[C@@H](C(=O)Cl)[C@H](N)[C@H](C)Cl → C[C@H]1C(=O)N[C@@H]1[C@H](C)Cl.Cl (loss of hydrogen chloride)

Reactant (Å):
C -2.049 0.587 1.546
C -1.296 0.365 0.254
Cl -2.193 -0.838 -0.746
C 0.144 -0.111 0.468
N 0.284 -1.340 1.232
C 0.905 -0.307 -0.843
C 0.790 0.849 -1.837
C 2.371 -0.474 -0.512
O 2.985 0.114 0.312
Cl 3.202 -1.615 -1.613
H -1.524 1.327 2.152
H -3.053 0.953 1.345
H -2.133 -0.338 2.114
H -1.296 1.277 -0.337
H 0.643 0.686 1.027
H 0.034 -1.210 2.201
H -0.320 -2.058 0.850
H 0.559 -1.224 -1.316
H -0.222 0.916 -2.228
H 1.056 1.794 -1.362
H 1.463 0.691 -2.679

Transition state (Å), 31.0 kcal/mol above it:
C -2.262 -0.115 1.460
C -1.564 0.000 0.119
Cl -1.915 -1.436 -0.871
C -0.071 0.204 0.269
N 0.710 -0.916 0.885
C 0.866 0.247 -0.960
C 1.280 1.594 -1.503
C 1.900 -0.477 -0.106
O 3.020 -0.318 0.208
Cl 1.518 -2.827 -1.000
H -2.071 0.773 2.061
H -3.335 -0.217 1.319
H -1.909 -0.994 2.000
H -1.949 0.855 -0.437
H 0.091 1.089 0.887
H 0.882 -0.916 1.884
H 0.501 -1.863 0.483
H 0.505 -0.434 -1.727
H 0.427 2.092 -1.962
H 1.680 2.232 -0.717
H 2.047 1.470 -2.264

Product (Å), at +7.8 kcal/mol:
C -2.118 -0.605 1.153
C -1.411 -0.133 -0.100
Cl -1.279 -1.505 -1.258
C -0.045 0.461 0.192
N 0.977 -0.467 0.665
C 0.902 0.809 -0.986
C 1.396 2.236 -1.090
C 1.881 -0.176 -0.326
O 3.005 -0.541 -0.538
Cl 0.146 -3.829 1.254
H -2.251 0.236 1.833
H -3.094 -1.019 0.913
H -1.535 -1.375 1.657
H -2.008 0.614 -0.621
H -0.201 1.309 0.868
H 1.047 -1.055 1.480
H -0.184 -3.138 0.223
H 0.537 0.432 -1.939
H 0.614 2.899 -1.460
H 1.731 2.605 -0.120
H 2.239 2.286 -1.776

Bond lengths, start to saddle to product (Å; atoms in order): N5–H17 1.01, 1.05, 2.95; C8–Cl10 1.79, 2.54, 4.34; N5–C8 2.85, 1.61, 1.37; Cl10–H17 4.32, 2.04, 1.28


C=CCC(C)=O.O=[N+]=O → CC(=[OH+])/C=C\CON=O (addition)

Reactant (Å):
C -0.738 1.046 -1.107
C -1.771 1.025 -0.268
C 0.570 0.306 -0.909
C 0.428 -0.746 0.141
C -0.096 -2.084 -0.233
O 0.714 -0.555 1.334
H -0.787 1.621 -2.021
H -2.666 1.586 -0.491
H -1.774 0.459 0.655
H 1.375 1.001 -0.658
H 0.846 -0.186 -1.842
H -0.949 -1.959 -0.898
H 0.689 -2.592 -0.799
H -0.357 -2.669 0.642
O 0.567 1.859 1.883
N 1.433 1.101 1.861
O 2.541 0.879 2.081

Transition state (Å), 22.5 kcal/mol above it:
C -0.767 0.986 -0.941
C -1.630 1.256 0.084
C 0.308 0.073 -0.774
C 0.201 -1.053 0.264
C -0.028 -2.414 -0.315
O 0.291 -0.795 1.438
H -0.820 1.559 -1.857
H -2.379 2.030 -0.019
H -1.602 0.699 1.011
H 1.109 0.841 -0.020
H 0.929 -0.123 -1.646
H -0.863 -2.398 -1.015
H 0.860 -2.719 -0.870
H -0.217 -3.116 0.491
O 0.585 2.313 1.261
N 1.469 1.579 0.967
O 2.580 1.373 1.310

Product (Å), at -39.1 kcal/mol:
C -0.529 1.116 -0.876
C -1.003 1.603 0.463
C -0.000 -0.086 -1.172
C 0.244 -1.170 -0.241
C 0.153 -2.570 -0.687
O 0.590 -0.982 0.965
H -0.658 1.807 -1.700
H -1.879 2.232 0.345
H -1.250 0.798 1.154
H 0.771 -0.023 1.197
H 0.196 -0.333 -2.207
H -0.724 -2.712 -1.315
H 1.030 -2.763 -1.315
H 0.162 -3.251 0.156
O -0.012 2.469 1.047
N 1.040 1.668 1.532
O 1.894 2.288 2.024

Bond lengths, start to saddle to product (Å; atoms in order): C3–H10 1.09, 1.34, 2.49; C2–O15 3.28, 2.72, 1.44; O6–H10 2.61, 2.34, 1.00